Partners for CC(=N)C(N)=O: lowest computed barriers found (gas phase, no zero-point energy; reactants and products apart; closed-shell steps only; ±3 kJ/mol)

| partner | products | barrier (kJ/mol) | reaction energy (kJ/mol) |
|---|---|---|---|
| formic acid | CC(=N)C(=N)O.O=CO | -11 | 43 |
| hydrogen chloride | CC(=N)C(N)(O)Cl | 55 | 25 |
| 2-methoxybutadiene | COC1=CCC(C)(C(N)=O)NC1 | 121 | -107 |
| imidazole | C[C@]1(C(N)=O)N[C@@H]2C=N[C@H]1N2 | 122 | 30 |
| methanethiol | CSC(N)(O)C(C)=N | 141 | 21 |
| N,N-dimethylvinylamine | CC(=N)C(=N)OCCN(C)C | 271 | 21 |